Loss of hydrogen cyanide: 12 computed examples (gas phase, no zero-point energy; products apart; closed-shell steps only; from a machine-learned potential, ±0.6 kcal/mol)

(barrier, reaction energy; kcal/mol)
- C=NOC#COC → C#N.COC=C=O: 7.4, -58.3
- C=NOC(=O)C#CCC → C#N.CCC#CC(=O)O: 34.6, -32.6
- BC(=C)SN=C → C#N.CC1=[S+][BH2-]1: 35.9, -8.0
- CC(C=N)C(=O)C(=O)F → C#N.C/C=C(\O)C(=O)F: 38.3, 8.4
- CCC(C=N)C=O → C#N.CC/C=C/O: 40.0, 16.3
- C=NCC#CC(N)=O → C#N.C=C=CC(N)=O: 42.9, -3.1
- C=NC1(Cl)SNC=C1CC → C#N.CCC1=C(Cl)SNC1: 52.5, 6.5
- C=NC(F)(C#N)C(C)=O → C#N.C/C(O)=C(/F)C#N: 53.0, 6.0
- C=NC1(F)C(=C)C=C1C → C#N.C=C1CC(C)=C1F: 53.2, 6.2
- C=NNB(O)C(=C=S)N(C)N → C#N.CN(N)C(=C=S)B(N)O: 76.9, -14.3
- CC1CC1=C=CC=N → C#N.C=C=C1CC1C: 99.0, 13.6
- N=CC1CCC=NC1 → C#N.C1=NCCCC1: 101.9, 9.7